Easiest reactions found, calculated (electronic energies, gas phase; products apart; closed-shell steps only; from a machine-learned potential)

Start: ClCCC1CO1
* O=CCCCCl, reaction energy -95 ± 2 kJ/mol   barrier 252 ± 9 kJ/mol
* OC/C=C/CCl, reaction energy -39 ± 2 kJ/mol   barrier 258 ± 2 kJ/mol
* CC(=O)CCCl, reaction energy -119 ± 2 kJ/mol   barrier 260 ± 9 kJ/mol
* OC/C=C\CCl, reaction energy -32 ± 2 kJ/mol   barrier 265 ± 2 kJ/mol

* * *

Start: C#CCC(Cl)CC(F)(F)F
* C#C/C=C\CC(F)(F)F.Cl, reaction energy +61 ± 3 kJ/mol   barrier 251 ± 3 kJ/mol
* C=C=C.FC(F)(F)/C=C/Cl, reaction energy +119 ± 3 kJ/mol   barrier 258 ± 3 kJ/mol
* C#CC/C=C/C(F)(F)F.Cl, reaction energy +82 ± 3 kJ/mol   barrier 259 ± 3 kJ/mol
* C=C=C.FC(F)(F)/C=C\Cl, reaction energy +129 ± 3 kJ/mol   barrier 272 ± 3 kJ/mol
* C#CCC(Cl)C=C(F)F.F, reaction energy +129 ± 3 kJ/mol   barrier 306 ± 3 kJ/mol
* C#CCCC(Cl)C(F)(F)F, reaction energy +7 ± 3 kJ/mol   barrier 370 ± 3 kJ/mol

* * *

Start: CC(=O)OC(Cl)CB(O)O
* C=CCl.CC(=O)OB(O)O, reaction energy -26 ± 3 kJ/mol   barrier 137 ± 3 kJ/mol
* CC(=O)O/C=C/B(O)O.Cl, reaction energy +80 ± 3 kJ/mol   barrier 193 ± 3 kJ/mol
* CC(=O)O.OB(O)/C=C/Cl, reaction energy +67 ± 3 kJ/mol   barrier 217 ± 3 kJ/mol
* CC(=O)O.OB(O)/C=C\Cl, reaction energy +59 ± 3 kJ/mol   barrier 224 ± 3 kJ/mol
* C=C(O)OC(Cl)CB(O)O, reaction energy +124 ± 3 kJ/mol   barrier 328 ± 3 kJ/mol

* * *

Start: O=[N+]([O-])C(Cl)CCCl
* Cl/C=C/CCl.O=NO, reaction energy +67 ± 2 kJ/mol   barrier 212 ± 2 kJ/mol
* O=NOC(Cl)CCCl, reaction energy -11 ± 2 kJ/mol   barrier 263 ± 2 kJ/mol
* ON1O[C@@H](Cl)C[C@H]1Cl, reaction energy +21 ± 2 kJ/mol   barrier 263 ± 9 kJ/mol
* ON1O[C@@H](Cl)C[C@@H]1Cl, reaction energy +23 ± 2 kJ/mol   barrier 267 ± 9 kJ/mol
* [O-]/[N+](O)=C(\Cl)CCCl, reaction energy +55 ± 2 kJ/mol   barrier 272 ± 2 kJ/mol

* * *

Start: C=CC(Cl)CCCl
* C=C/C=C/CCl.Cl, reaction energy +66 ± 2 kJ/mol   barrier 234 ± 2 kJ/mol
* C=CC(Cl)C=C.Cl, reaction energy +87 ± 2 kJ/mol   barrier 264 ± 2 kJ/mol
* C/C=C\Cl.C=CCl, reaction energy +109 ± 2 kJ/mol   barrier 269 ± 2 kJ/mol
* C=C=CCCCl.Cl, reaction energy +126 ± 2 kJ/mol   barrier 298 ± 2 kJ/mol
* C[C@@H]1[C@H](Cl)[C@H]1CCl, reaction energy +31 ± 2 kJ/mol   barrier 340 ± 9 kJ/mol

* * *

Start: Nc1ccc(CC(Cl)Cl)cc1
* Cl.Nc1ccc(/C=C/Cl)cc1, reaction energy +63 ± 3 kJ/mol   barrier 242 ± 3 kJ/mol
* N=C1C=CC(CC(Cl)Cl)=CC1, reaction energy +116 ± 3 kJ/mol   barrier 340 ± 3 kJ/mol
* NC1C=CC(=CC(Cl)Cl)C=C1, reaction energy +142 ± 3 kJ/mol   barrier 446 ± 3 kJ/mol